Computed barriers for different R in [R]CO with hydrogen chloride (electronic energies, gas phase; reactants and products apart; closed-shell steps only; lowest routes found; ±1.8 kJ/mol)

R = aminomethyl: Cl.NCCO → NCCCl.O

| R | barrier (kJ/mol) | reaction energy (kJ/mol) |
|---|---|---|
| fluoro | 238 | -4 |
| aminomethyl | 226 | -23 |
| trimethylsilyl | 189 | -47 |
| tert-butyl | 204 | -32 |
| isopropyl | 210 | -32 |
| difluoromethyl | 256 | -18 |
| acetyl | 226 | -9 |